Calculated start, saddle point and product (electronic energies, gas phase; ±0.6 kcal/mol)

O=C=C(Cl)C1CCN1 → O=C1NCCC=C1Cl ([1,3] shift of a group)

14
reactant, positions in Å
O 0.81 1.75 2.67
C 0.74 1.62 1.51
C 0.66 1.51 0.20
Cl 1.60 2.58 -0.77
C -0.16 0.44 -0.44
C 0.50 -0.90 -0.83
C -0.71 -1.56 -0.14
N -0.98 -0.28 0.55
H -0.73 0.87 -1.28
H 0.65 -1.10 -1.88
H 1.43 -1.06 -0.28
H -0.52 -2.40 0.53
H -1.48 -1.85 -0.85
H -1.95 0.00 0.59

14
transition state, 28 kcal/mol above the reactant
O 0.14 1.11 2.47
C 0.12 0.94 1.28
C 0.74 1.34 0.10
Cl 1.87 2.61 -0.13
C 0.05 0.64 -0.93
C 0.21 -0.89 -1.11
C -0.35 -1.31 0.25
N -0.91 0.01 0.60
H -0.26 1.19 -1.82
H -0.42 -1.24 -1.92
H 1.24 -1.16 -1.32
H 0.39 -1.62 0.98
H -1.12 -2.07 0.18
H -1.86 0.09 0.94

14
product, -51 kcal/mol relative to the reactant
O -0.44 1.77 2.05
C -0.24 0.99 1.15
C 0.64 1.31 -0.02
Cl 1.51 2.78 0.09
C 0.69 0.53 -1.11
C -0.09 -0.74 -1.18
C -0.32 -1.29 0.22
N -0.84 -0.24 1.07
H 1.28 0.85 -1.96
H -1.04 -0.56 -1.68
H 0.45 -1.48 -1.78
H 0.62 -1.68 0.61
H -1.04 -2.10 0.20
H -1.32 -0.50 1.91

Bond lengths, start to saddle to product (Å; atoms in order): C5–N8 1.48, 1.92, 2.77; C2–N8 2.74, 1.54, 1.37


OC(=S)C1CNCOC1 → O=C(S)C1CNCOC1 ([1,3] hydrogen shift)

18
reactant, positions in Å
O -0.63 -1.17 -2.71
C -1.06 -0.90 -1.47
S -2.47 -1.47 -0.88
C -0.07 -0.07 -0.71
C 0.65 -0.92 0.35
N 1.54 -0.11 1.17
C 0.85 1.03 1.70
O 0.25 1.85 0.71
C -0.72 1.12 -0.01
H -1.30 -1.73 -3.12
H 0.67 0.30 -1.43
H 1.22 -1.73 -0.11
H -0.11 -1.37 1.00
H 2.33 0.20 0.63
H 1.56 1.67 2.23
H 0.08 0.68 2.39
H -1.17 1.81 -0.73
H -1.51 0.75 0.66

18
transition state, 29 kcal/mol above the reactant
O -0.68 -1.22 -2.75
C -0.93 -0.86 -1.55
S -2.43 -1.49 -1.05
C 0.02 -0.04 -0.76
C 0.71 -0.90 0.32
N 1.56 -0.10 1.19
C 0.83 1.02 1.72
O 0.25 1.85 0.73
C -0.68 1.12 -0.05
H -1.88 -1.81 -2.56
H 0.77 0.35 -1.44
H 1.31 -1.69 -0.15
H -0.05 -1.38 0.93
H 2.37 0.23 0.68
H 1.50 1.66 2.29
H 0.04 0.63 2.37
H -1.11 1.82 -0.77
H -1.48 0.73 0.59

18
product, 0 kcal/mol relative to the reactant
O -0.41 -1.12 -2.85
C -0.74 -0.82 -1.74
S -2.30 -1.38 -1.04
C 0.11 -0.00 -0.80
C 0.77 -0.89 0.27
N 1.54 -0.10 1.22
C 0.77 0.99 1.75
O 0.21 1.84 0.75
C -0.66 1.12 -0.09
H -2.63 -2.06 -2.14
H 0.89 0.44 -1.42
H 1.41 -1.63 -0.19
H -0.01 -1.42 0.83
H 2.37 0.27 0.77
H 1.39 1.62 2.37
H -0.05 0.56 2.34
H -1.07 1.83 -0.81
H -1.48 0.70 0.50

Changing bonds at start, saddle and product (Å; atoms numbered as listed): O1–H10 0.97, 1.35, 2.51; S3–H10 2.54, 1.64, 1.34


C[C@H]1C(=O)[C@@H](C)N1N → C/C=C(/O)C(C)N=N

18
reactant, positions in Å
C -0.57 0.47 2.29
C -0.62 0.64 0.80
C -1.26 -0.45 -0.07
O -2.22 -1.15 0.02
C -0.08 -0.35 -1.03
C 0.57 -1.60 -1.57
N 0.63 0.37 0.05
N 1.36 1.54 -0.28
H -0.20 -0.52 2.55
H 0.09 1.22 2.73
H -1.57 0.60 2.72
H -1.05 1.61 0.51
H -0.36 0.34 -1.85
H -0.11 -2.12 -2.24
H 1.48 -1.35 -2.12
H 0.84 -2.27 -0.75
H 2.31 1.27 -0.49
H 0.96 1.98 -1.11

18
transition state, 36 kcal/mol above the reactant
C 0.08 -0.03 1.94
C -0.37 0.75 0.73
C -1.05 0.15 -0.48
O -1.88 0.84 -1.09
C -0.27 -0.84 -1.14
C 0.51 -1.98 -0.56
N 0.77 1.11 -0.14
N 0.48 2.22 -0.80
H 0.93 -0.67 1.72
H 0.40 0.67 2.72
H -0.73 -0.63 2.34
H -0.93 1.64 1.02
H -0.46 -0.89 -2.21
H 0.27 -2.89 -1.10
H 1.59 -1.81 -0.68
H 0.31 -2.15 0.49
H 1.09 2.36 -1.60
H -0.52 2.37 -1.00

18
product, +5 kcal/mol relative to the reactant
C 0.56 0.04 1.62
C -0.02 0.88 0.50
C -0.71 0.17 -0.64
O -1.46 1.03 -1.42
C -0.72 -1.13 -0.96
C -0.03 -2.28 -0.30
N 1.09 1.67 -0.11
N 0.68 2.73 -0.61
H 1.38 -0.58 1.27
H 0.94 0.71 2.39
H -0.21 -0.59 2.05
H -0.74 1.60 0.90
H -1.33 -1.35 -1.83
H -0.17 -3.17 -0.90
H 1.04 -2.12 -0.20
H -0.43 -2.50 0.69
H 1.49 3.20 -1.03
H -1.14 1.93 -1.27

Changing bonds at start, saddle and product (Å; atoms numbered as listed): C2–N7 1.48, 1.48, 1.49; N8–H17 1.01, 1.01, 1.03; O4–H17 5.16, 3.37, 3.68